Easiest reactions found, calculated (electronic energies, gas phase; reactants and products apart; closed-shell steps only)

CC(=O)OC(=O)COc1ccccc1.NO

| product | barrier (kcal/mol) | reaction energy (kcal/mol) | kind |
|---|---|---|---|
| CC(=O)OC(O)(COc1ccccc1)NO | 27.8 ± 1.1 | -12.8 ± 1.1 | addition |

* * *

C#CCC(=O)OC(C)=O.C=CN(C)C

| product | barrier (kcal/mol) | reaction energy (kcal/mol) | kind |
|---|---|---|---|
| C#C/C=C(\OC(C)=O)OC(C)N(C)C | 20.6 ± 1.0 | -1.8 ± 1.0 | addition |

* * *

CC(=O)NCC(=O)OC(C)=O.NN

| product | barrier (kcal/mol) | reaction energy (kcal/mol) | kind |
|---|---|---|---|
| CC(=O)NCC(O)(NN)OC(C)=O | 26.6 ± 0.9 | -16.2 ± 0.9 | addition |

* * *

CC1=C(O)S[C@@]2(O)N[C@@H]12

| product | barrier (kcal/mol) | reaction energy (kcal/mol) | kind |
|---|---|---|---|
| C/C(=C/C(=N)O)C(O)=S | 20.5 ± 0.7 | -22.2 ± 0.7 |  |
| CC1=C(O)SC(=O)C1N | 39.1 ± 0.6 | -28.3 ± 0.6 |  |
| CC1=CN=C(O)SC1O | 43.9 ± 0.7 | -26.1 ± 0.6 |  |

* * *

C#C/C=C(/N)C(=C)O

| product | barrier (kcal/mol) | reaction energy (kcal/mol) | kind |
|---|---|---|---|
| NC1=C(O)CC=C=C1 | 36.8 ± 0.6 | 12.2 ± 0.6 | ring closure (ring of 6) |
| C#CCC(=[NH2+])C(=C)[O-] | 43.5 ± 0.6 | 15.5 ± 0.6 | [1,4] hydrogen shift |

* * *

C=CN(C)C.COCF

| product | barrier (kcal/mol) | reaction energy (kcal/mol) | kind |
|---|---|---|---|
| CC[C]N(C)C.OCF | 72.8 ± 0.6 | 25.9 ± 0.6 |  |
| CCC(OCF)N(C)C | 76.3 ± 0.7 | -27.1 ± 0.6 |  |

* * *

C#[N+][O-].CC(=O)OC(=O)CC(F)(F)F

| product | barrier (kcal/mol) | reaction energy (kcal/mol) | kind |
|---|---|---|---|
| CC(=O)OC1(CC(F)(F)F)OC=NO1 | 15.6 ± 1.0 | -32.6 ± 1.0 | [3+2] cycloaddition |
| CC(=O)O/C=N\OC(=O)CC(F)(F)F | 26.5 ± 1.0 | -32.0 ± 1.0 |  |
| CC(=O)O.[C-]#[N+]OC(=O)CC(F)(F)F | 31.2 ± 1.0 | 8.5 ± 1.0 |  |
| C#[N+]OCC([O-])(OC(C)=O)C(F)(F)F | 85.9 ± 1.0 | 56.1 ± 1.0 |  |

* * *

COCCC(=O)OC(C)=O.F

| product | barrier (kcal/mol) | reaction energy (kcal/mol) | kind |
|---|---|---|---|
| COCCC(=O)OC(C)(O)F | 32.2 ± 0.8 | -8.4 ± 0.8 | addition |
| CC(=O)O.COCCC(=O)F | 34.6 ± 0.8 | -5.9 ± 0.8 |  |

* * *

C=C/C=C/OC.FCc1ccncc1

| product | barrier (kcal/mol) | reaction energy (kcal/mol) | kind |
|---|---|---|---|
| CO/C=C/[C@@H]1C[C@@H]2C=C(CF)[C@H]1C=N2 | 31.9 ± 1.0 | -3.2 ± 1.0 | [4+2] cycloaddition |
| CO/C=C/C1CC2(CF)C=CN1C=C2 | 43.4 ± 1.0 | 17.0 ± 1.0 | [4+2] cycloaddition |

* * *

CS(=O)(=O)CF.NN

| product | barrier (kcal/mol) | reaction energy (kcal/mol) | kind |
|---|---|---|---|
| CS(=O)(O)(CF)NN | 49.8 ± 0.6 | 41.5 ± 0.6 | addition |
| CS(=O)(=O)CNN.F | 53.1 ± 0.6 | -13.3 ± 0.6 |  |
| CF.CS(=O)(=O)NN | 78.4 ± 0.6 | -9.9 ± 0.6 |  |

* * *

C=C([BH2-]C)C=[N+](C)C

| product | barrier (kcal/mol) | reaction energy (kcal/mol) | kind |
|---|---|---|---|
| C=C(BC)CN(C)C | 3.9 ± 0.6 | -26.8 ± 0.6 | [1,3] hydrogen shift |

* * *

NC(=O)CF.NN

| product | barrier (kcal/mol) | reaction energy (kcal/mol) | kind |
|---|---|---|---|
| NNC(N)(O)CF | 42.2 ± 0.5 | -1.2 ± 0.5 | addition |
| N.NNC(=O)CF | 44.4 ± 0.5 | -5.5 ± 0.5 |  |